Calculated reactions, lowest barriers found (gas phase, no zero-point energy; reactants and products apart; closed-shell steps only; ±3 kJ/mol)

From COc1ccn(N)c1C
1. COC1=CC=NC1(C)N; barrier 235 kJ/mol, energy change -68 kJ/mol  ([1,5] shift of a group)
2. COC1=C(C)[N+]([NH-])=CC1; barrier 399 kJ/mol, energy change 114 kJ/mol  ([1,4] hydrogen shift)

From NCOC=O.S=C1NCCS1
1. NCOC(O)N1CCSC1=S; barrier 169 kJ/mol, energy change -9 kJ/mol  (addition)
2. O=COCNC1([S-])[NH2+]CCS1; barrier 192 kJ/mol, energy change 68 kJ/mol  (addition)
3. NCO.O=CN1CCSC1=S; barrier 193 kJ/mol, energy change 21 kJ/mol

From C[C@@H](OC=O)[C@H]1COOP1
1. C[C@H]1OCOP2OOC[C@H]12; barrier 199 kJ/mol, energy change -50 kJ/mol

From C/N=N/CS.O=C=C([S-])C=[OH+]
1. C/N=N/CSC(=O)/C(S)=C/O; barrier 1 kJ/mol, energy change -172 kJ/mol  (addition)
2. C/N=N/CSC(=O)C(=S)CO; barrier 94 kJ/mol, energy change -134 kJ/mol  (addition)

From F[C@@]12OCN[C@@H]1NO2
1. N=CNCOC(=O)F; barrier 189 kJ/mol, energy change -266 kJ/mol
2. NOC1(F)C=NCO1; barrier 238 kJ/mol, energy change -39 kJ/mol
3. NCOC1(F)C=NO1; barrier 254 kJ/mol, energy change 49 kJ/mol
4. ONC1=C(F)OCN1; barrier 429 kJ/mol, energy change 60 kJ/mol

From C=C(Cl)[C@@H](S)[C@@H]1C[C@@H]1O
1. C[C@]1(Cl)O[C@H]2C[C@H]2[C@@H]1S; barrier 249 kJ/mol, energy change -43 kJ/mol
2. C[C@@]1(Cl)O[C@H]2C[C@H]2[C@@H]1S; barrier 263 kJ/mol, energy change -62 kJ/mol
3. C=C(Cl)[C@@H](S)[C@H](C)C=O; barrier 293 kJ/mol, energy change -74 kJ/mol
4. S[C@H]1[C@@H]2C[C@@H]2OC[C@H]1Cl; barrier 296 kJ/mol, energy change -36 kJ/mol